Computed reactions, easiest found (electronic energies, gas phase; products apart; closed-shell steps only)

# C=CCCO/C=C/C(F)(F)F
  C=CC=C.O=CCC(F)(F)F   barrier 50 ± 1 kcal/mol; ΔE +6 ± 1 kcal/mol

# FC(F)CO/C=C/c1ccccc1
  FC(F)CO[C@@H]1C=C2C=CC=C[C@H]21   barrier 57 ± 1 kcal/mol; ΔE +44 ± 1 kcal/mol

# C=COCCO
  C=CO.CC=O   barrier 51 ± 1 kcal/mol; ΔE +2 ± 1 kcal/mol
  CC1OCCO1   barrier 52 ± 1 kcal/mol; ΔE -16 ± 1 kcal/mol
  C=COC=C.O   barrier 74 ± 1 kcal/mol; ΔE +11 ± 1 kcal/mol
  C1COCCO1   barrier 75 ± 1 kcal/mol; ΔE -9 ± 1 kcal/mol
  C=COC.C=O   barrier 87 ± 1 kcal/mol; ΔE +19 ± 1 kcal/mol

# N/C=C/OCC1CC1
  C=C1CC1.NCC=O   barrier 55 ± 1 kcal/mol; ΔE +18 ± 1 kcal/mol
  [NH3+]/C=[C-]/OCC1CC1   barrier 65 ± 1 kcal/mol; ΔE +60 ± 1 kcal/mol
  N=CCOCC1CC1   barrier 66 ± 1 kcal/mol; ΔE -2 ± 1 kcal/mol
  CC/C=C/O/C=C/N   barrier 78 ± 2 kcal/mol; ΔE -9 ± 1 kcal/mol

# C=COCNC(C)=O
  C=NC(C)=O.CC=O   barrier 46 ± 1 kcal/mol; ΔE +17 ± 1 kcal/mol
  C=COC/N=C(\C)O   barrier 46 ± 1 kcal/mol; ΔE +14 ± 1 kcal/mol
  C=CO.C=NC(C)=O   barrier 62 ± 1 kcal/mol; ΔE +26 ± 1 kcal/mol
  C=C1NCOCCO1   barrier 73 ± 1 kcal/mol; ΔE +19 ± 1 kcal/mol
  C=C=O.C=COCN   barrier 78 ± 1 kcal/mol; ΔE +39 ± 1 kcal/mol
  C#C.CC(=O)NCO   barrier 82 ± 1 kcal/mol; ΔE +31 ± 1 kcal/mol
  C.C=COCN=C=O   barrier 89 ± 1 kcal/mol; ΔE +17 ± 1 kcal/mol
  CC(=O)N1CCOC1   barrier 89 ± 2 kcal/mol; ΔE -7 ± 1 kcal/mol

# OCC/C=C\OCO
  C=O.O=CCCCO   barrier 37 ± 1 kcal/mol; ΔE +6 ± 1 kcal/mol
  C=O.O/C=C\CCO   barrier 50 ± 1 kcal/mol; ΔE +12 ± 1 kcal/mol
  C/C=C\OCO.C=O   barrier 92 ± 1 kcal/mol; ΔE +20 ± 1 kcal/mol